Lowest calculated barriers found (gas phase, electronic energies; products apart; closed-shell steps only; from a machine-learned potential)

CB(C)CC(C)(C)C
* C=C(C)C.CB(C)C, barrier 44.0 ± 0.6 kcal/mol   ΔE 19.3 ± 0.6 kcal/mol
* C.CB1CC(C)(C)C1, barrier 57.3 ± 0.6 kcal/mol   ΔE 25.3 ± 0.6 kcal/mol
* C.C=BCC(C)(C)C, barrier 65.8 ± 0.6 kcal/mol   ΔE 43.8 ± 0.6 kcal/mol
* CCB(C)C(C)(C)C, barrier 67.3 ± 0.6 kcal/mol   ΔE 4.7 ± 0.6 kcal/mol
* CCBCC(C)(C)C, barrier 69.7 ± 0.6 kcal/mol   ΔE 12.4 ± 0.6 kcal/mol
* CBC.CC1(C)CC1, barrier 75.9 ± 0.6 kcal/mol   ΔE 37.8 ± 0.6 kcal/mol

* * *

CB(C)CCc1ccccc1
* CB1CCC2=CC(C=CC2)C1, barrier 77.9 ± 0.8 kcal/mol   ΔE 45.5 ± 0.8 kcal/mol

* * *

CB(C)Cc1ccccc1
* CB1CC2=CCC=CC2C1, barrier 87.3 ± 2.1 kcal/mol   ΔE 21.0 ± 0.7 kcal/mol
* CB1CC2=CC(C=CC2)C1, barrier 95.2 ± 0.7 kcal/mol   ΔE 66.1 ± 0.7 kcal/mol